Lowest calculated barriers found (electronic energies, gas phase; products apart, ions in contact; machine-learned potential)

Reactions of CN(S)OC(Br)OC(N)=O
1. C[N+](S)(OC=O)C(N)=O.[Br-]; activation energy 1.54 ± 0.03 eV; reaction energy 1.47 ± 0.03 eV
2. CNS.NC(=O)OC(=O)Br; activation energy 1.75 ± 0.09 eV; reaction energy -1.26 ± 0.03 eV
3. CN=S.NC(=O)OC(O)Br; activation energy 1.95 ± 0.03 eV; reaction energy -0.29 ± 0.09 eV
4. CN(S)OC(O)Br.N=C=O; activation energy 2.25 ± 0.03 eV; reaction energy 0.75 ± 0.03 eV
5. CN(S)OC(Br)OC(=N)O; activation energy 2.34 ± 0.03 eV; reaction energy 0.87 ± 0.03 eV